Computed reactions, easiest found (gas phase, no zero-point energy; reactants and products apart; closed-shell steps only; from a machine-learned potential)

Reactions of C=C1CC(O)=C(C=N)C1
  C=C1CC(=O)/C(=C\N)C1   barrier 16 ± 3 kJ/mol   ΔE = -28 ± 3 kJ/mol
  C#N.C=C1CC=C(O)C1   barrier 366 ± 9 kJ/mol   ΔE = 95 ± 3 kJ/mol
  C=C(C)CC(=C=O)C=N   barrier 383 ± 3 kJ/mol   ΔE = 75 ± 3 kJ/mol

Reactions of O[C@]1(C=S)CN=C[C@@H]1P
  O[C@@]12C=N[C@@H](SC1)[C@@H]2P   barrier 223 ± 3 kJ/mol   ΔE = -26 ± 3 kJ/mol
  OC1(C=S)C=CN=C1.P   barrier 245 ± 3 kJ/mol   ΔE = 120 ± 3 kJ/mol
  O[C@]1(C=S)CN[C@@H]2P[C@@H]21   barrier 272 ± 3 kJ/mol   ΔE = 24 ± 3 kJ/mol
  O[C@]12C=N[C@H]([C@@H]1P)[C@H]2S   barrier 288 ± 9 kJ/mol   ΔE = 102 ± 3 kJ/mol
  O[C@]12CN=C[C@@H]1P[C@H]2S   barrier 315 ± 3 kJ/mol   ΔE = 88 ± 3 kJ/mol
  O.PC1C=NCC1=C=S   barrier 335 ± 3 kJ/mol   ΔE = 68 ± 3 kJ/mol

Reactions of CC1=CSC(=C=N)N1O
  Cc1csc(C(=N)O)n1   barrier 72 ± 9 kJ/mol   ΔE = -377 ± 3 kJ/mol
  CC1=NC(=C=N)SC1O   barrier 91 ± 9 kJ/mol   ΔE = -189 ± 3 kJ/mol
  Cc1csc(C#N)n1.O   barrier 93 ± 9 kJ/mol   ΔE = -314 ± 3 kJ/mol
  CC12CSC(=C=N)N1O2   barrier 278 ± 3 kJ/mol   ΔE = -2 ± 3 kJ/mol

Reactions of O=[N+]([O-])CC(F)(F)F
  [O-]/[N+](O)=C/C(F)(F)F   barrier 265 ± 2 kJ/mol   ΔE = 61 ± 2 kJ/mol
  O=NOCC(F)(F)F   barrier 283 ± 2 kJ/mol   ΔE = -10 ± 2 kJ/mol
  O=NOC(F)(F)CF   barrier 331 ± 2 kJ/mol   ΔE = 21 ± 2 kJ/mol
  O=[N+]([O-])C(F)(F)CF   barrier 380 ± 3 kJ/mol   ΔE = 63 ± 2 kJ/mol

Reactions of C=C(N)/C=N/O.N=C=C1OCS1
  C=C(N)[C@H](NO)[C@]1(C#N)OCS1   barrier 49 ± 4 kJ/mol   ΔE = -165 ± 4 kJ/mol

Reactions of C#C/C=C/OC.C=C1NOC1=N
  CO[C@H]1C=C=CC[C@@]12NOC2=N   barrier 89 ± 4 kJ/mol   ΔE = -80 ± 4 kJ/mol
  CO[C@H]1C=C=CC[C@]12NOC2=N   barrier 98 ± 4 kJ/mol   ΔE = -73 ± 4 kJ/mol

Reactions of C=C1C=NCN=C1CNS
  CC1=C[N-]CN=C1C[NH+]=S   barrier 123 ± 3 kJ/mol   ΔE = 85 ± 9 kJ/mol

Reactions of CN1CCC(CCO)=N1
  C=C1CCN(C)N1.C=O   barrier 187 ± 3 kJ/mol   ΔE = 158 ± 3 kJ/mol
  C[NH+]1CC=C(CCO)[N-]1   barrier 255 ± 3 kJ/mol   ΔE = 147 ± 3 kJ/mol
  CN1CC/C(=C\CO)N1   barrier 323 ± 3 kJ/mol   ΔE = 78 ± 3 kJ/mol
  C=NCCC(=N)CCO   barrier 338 ± 3 kJ/mol   ΔE = 1 ± 3 kJ/mol
  C=O.CC1=NN(C)CC1   barrier 395 ± 3 kJ/mol   ΔE = 88 ± 3 kJ/mol

Reactions of N[C@H]1NCC(=S)[C@]1(O)F
  N[C@H]1NC[C@@]2(S)O[C@@]12F   barrier 188 ± 3 kJ/mol   ΔE = 80 ± 3 kJ/mol
  F.NC1NCC(=S)C1=O   barrier 202 ± 3 kJ/mol   ΔE = 51 ± 3 kJ/mol
  N=CC(O)(F)C(=S)CN   barrier 207 ± 3 kJ/mol   ΔE = 46 ± 3 kJ/mol
  N[C@H]1NC=C(S)[C@]1(O)F   barrier 259 ± 3 kJ/mol   ΔE = -21 ± 3 kJ/mol
  N[C@H]1N2C[C@]2(S)[C@]1(O)F   barrier 275 ± 3 kJ/mol   ΔE = 105 ± 3 kJ/mol

Reactions of C[C@H](SNO)[C@@](O)(F)S
  CC(SNO)C(F)=S.O   barrier 195 ± 3 kJ/mol   ΔE = 60 ± 3 kJ/mol
  CCSNO.OC(F)=S   barrier 328 ± 3 kJ/mol   ΔE = 58 ± 3 kJ/mol

Reactions of C=NN(C)CF.O=COC=O
  C=NOC(OC=O)N(C)CF   barrier 281 ± 3 kJ/mol   ΔE = 20 ± 3 kJ/mol
  C=NN(C)C=O.O=COCF   barrier 295 ± 3 kJ/mol   ΔE = -36 ± 3 kJ/mol
  C=NN(C)C(F)C=O.O=CO   barrier 328 ± 3 kJ/mol   ΔE = 6 ± 3 kJ/mol

Reactions of C=COCBr.ClC1C=CO1
  ClC1=CC(CCOCBr)O1   barrier 163 ± 9 kJ/mol   ΔE = -123 ± 3 kJ/mol